Substituent effects on [R]c1ccccn1 with formonitrile oxide ([3+2] cycloaddition), calculated (gas phase, no zero-point energy; relative to separate molecules; lowest routes found; from a machine-learned potential, ±0.9 kcal/mol)

R = isopropyl: C#[N+][O-].CC(C)c1ccccn1 → CC(C)[C@]12C=NO[C@H]1C=CC=N2

barrier, kcal/mol
C#[N+][O-].CS(=O)(=O)c1ccccn1 → CS(=O)(=O)[C@]12C=NO[C@H]1C=CC=N2: 19.4
C#[N+][O-].c1ccncc1 → C1=C[C@H]2ON=C[C@H]2N=C1: 20.7
C#[N+][O-].CC(C)c1ccccn1 → CC(C)[C@]12C=NO[C@H]1C=CC=N2: 22.9
C#[N+][O-].COc1ccc(-c2ccccn2)cc1 → COc1ccc([C@]23C=NO[C@H]2C=CC=N3)cc1: 23.2
C#[N+][O-].N#Cc1ccccn1 → N#C[C@]12C=NO[C@H]1C=CC=N2: 24.3